Computed barriers for different R in [R]C1C=CCC1 with hydrogen chloride (addition) (gas phase, no zero-point energy; relative to separate molecules; lowest routes found; machine-learned potential, ±0.6 kcal/mol)

R = 2-furyl: C1=CC(c2ccco2)CC1.Cl → Cl[C@H]1CC[C@@H](c2ccco2)C1

barrier relative to R = H, reaction energy (kcal/mol)
2-hydroxyethyl: 0.5, -18.2
oxiranyl: 0.4, -18.7
vinyl: 1.7, -18.4
aminomethyl: -0.3, -18.6
2-thienyl: 1.0, -17.9
isopropyl: -0.7, -18.4
H: 0.0, -18.7
acetoxy: 2.1, -18.0
hydroxy: 0.9, -18.8
4-chlorophenyl: 0.1, -18.3
carboxymethyl: 1.7, -18.9
2-furyl: 0.8, -17.7
(R = H: 33.8 kcal/mol)